[1,3] shift of a group, calculated (gas phase, electronic energies; closed-shell steps only; machine-learned potential)

barrier, reaction energy in kcal/mol
- C=C1C=COC1(Cl)OC → COc1occc1CCl: 27 ± 1, -8 ± 1
- CCC(=C=O)C(C)(O)F → CC/C(C(=O)F)=C(/C)O: 32 ± 1, -17 ± 1
- CC(=C=O)C1ON1C → Cc1cn(C)oc1=O: 34 ± 1, -45 ± 1
- CON1C=C(F)CC1 → COC1(F)C=NCC1: 37 ± 2, -46 ± 1
- C#COC(C)CCC=C → C=CCCC(C)C=C=O: 60 ± 1, -37 ± 1
- CC(C)=C(Cl)C(C)(F)Cl → C/C(Cl)=C(\Cl)C(C)(C)F: 65 ± 1, 1 ± 1